Calculated relative energies of isomers, kcal/mol (gas phase, no zero-point energy; best shapes found; ±0.7 kcal/mol)

CC(=O)NCCPO  0.0
CC(=O)OPCCN  5.6
C[C@]1(O)OPC[C@@H]1N  7.9

NCCPc1ccncc1  0.0
N[C@H]1CPC2=CCN=C[C@@H]21  12.3
NCCP1[C@H]2C=CN=C[C@H]21  22.9
C1=NC2CC(=C1)PCCN2  24.3

C=CC(=N)C(C)CC  0.0
C=CC(C)/C(N)=C\C  4.8
C=CC1(N)[C@H](C)[C@H]1C  13.7

CO/N=C(\Br)C1=NC(=N)CO1  0.0
CN=C=NC(=O)/C(Br)=N/OC  8.7
CO/N=C(\Br)C(=O)NC1=NC1  23.5
CO/N=C(\Br)C(=O)/N=C1\CN1  33.6
CO/N=C(Br)/C(O)=N/C1=CN1  68.0